Loss of carbon monoxide, calculated (gas phase, no zero-point energy; products apart; closed-shell steps only; machine-learned potential)

(barrier, reaction energy; kcal/mol)
CC1(F)C(=N)N=C1C=O | CC1(F)[C]NC1=N.[C-]#[O+] | 63.4 ± 0.6 | 24.1 ± 0.6
CC(C)C(=O)C(=O)C=O | CC(C)C(O)=C=O.[C-]#[O+] | 49.4 ± 0.4 | 16.2 ± 0.4
N#C/C=C/OC=O | N#C/C=C/O.[C-]#[O+] | 62.2 ± 0.5 | 5.8 ± 0.5
CC12CN1C(=O)C(=O)O2 | CC(=O)CN=C=O.[C-]#[O+] | 30.3 ± 0.6 | -16.6 ± 0.6
O=C(Br)/C=C1/C[C@H]2N[C@H]2C1 | Br/C=C1/C[C@H]2N[C@H]2C1.[C-]#[O+] | 66.6 ± 2.1 | 13.8 ± 0.7
CC(C)C(=O)C(=O)C=O | CC(C)C(=O)[C]O.[C-]#[O+] | 59.2 ± 0.4 | 48.2 ± 0.4
C=C1C(=O)N=COC1=O | C=C1O/C1=N/C=O.[C-]#[O+] | 83.3 ± 0.7 | 62.2 ± 0.7
C=C(C=O)C1=COCC1 | C=C=C1CCOC1.[C-]#[O+] | 60.0 ± 0.4 | 24.0 ± 0.4